Calculated reaction energies (electronic energies, gas phase; ±0.02 eV)

# C=NSC(=O)NS

| product | reaction energy (eV) | kind |
|---|---|---|
| C=NSC(=N)OS | +1.03 | [1,3] shift of a group |
| C=NS/C(O)=N\S | +0.74 | [1,3] hydrogen shift |